[1,3] hydrogen shift, calculated (electronic energies, gas phase; closed-shell steps only)

(reaction energy; kcal/mol)
CSCN(Cl)CC(C)C=O → CSCN(Cl)C/C(C)=C\O: 6.7 ± 0.7
CC(S)C(C)(C)/C=N/O → CC(S)C(C)(C)CN=O: 16.0 ± 0.6
CC(=O)N=C=C(C)Br → C=C(Br)/C=N\C(C)=O: -7.1 ± 0.6
CC/C(C)=[O+]\[B-](F)(F)F → C=C(CC)[OH+][B-](F)(F)F: 15.9 ± 0.6
C=C(N)C(C)(Br)N(O)C(C)=O → C=C(O)N(O)C(C)(Br)C(=C)N: 20.7 ± 0.8
COC(=C=C(C)C)C=O → C=C(C)/C=C(\C=O)OC: -8.0 ± 0.4
C[C@@](O)(F)[C@](C)(C#N)/C=C/O → C[C@@](O)(F)[C@](C)(C#N)CC=O: -6.3 ± 0.8
CC1C=C(O)PCC1 → CC1C=C([O-])[PH2+]CC1: 29.9 ± 0.6
O=C(S)ON1C(O)C1(O)O → OC(=S)ON1C(O)C1(O)O: 8.2 ± 0.7
CC(=O)C(C)(O)CCN → C=C(O)C(C)(O)CCN: 16.8 ± 0.6
C=CSC(=O)COS → C=CS/C(O)=C\OS: 19.4 ± 0.6
CS[Si](C)(F)N(C)C → [CH2-][Si](F)([SH+]C)N(C)C: 67.7 ± 0.6
CC=C=C(Br)NO → C/C=C/C(Br)=N/O: -32.8 ± 0.5
C=C1NCC(=O)C1(N)Cl → CC1=NCC(=O)C1(N)Cl: -9.8 ± 0.6
CCOC(C=S)CO → CCO/C(=C/S)CO: -3.8 ± 0.6